Isomers by computed energy, kJ/mol (gas phase, electronic energies; best shapes found)

C=C(C)O[SiH](N)Br < C/C(=C\Br)[SiH](N)O < C/C(=C/Br)[SiH](N)O < C=C(CBr)[SiH](N)O < C[C@]1(CBr)O[Si@H]1N < C=C(C)[SiH](N)OBr
0, 88 ± 2, 92 ± 2, 93 ± 2, 205 ± 2, 244 ± 2

O=C=NCC(Br)N=C=O < O=C1N=C(Br)CNC1=O < O=C=NC1(Br)CNC1=O < O=C=NC1(Br)CN=C1O < O=C1N=C(Br)C2(CN2)O1 < O=C1N2CC1(Br)N=C2O
0, 34 ± 3, 43 ± 3, 108 ± 3, 119 ± 3, 216 ± 3

C=C(C=S)N(N)CC < CCN(N)C(C)=C=S < CCN(N)C1=C(S)C1 < C=C([C]S)N(N)CC
0, 29 ± 2, 128 ± 2, 183 ± 2

C[C@H]1CO[C@H]1C=O < C[C@@H](C=O)[C@H]1CO1 < C=CCO/C=C\O < CC1CO/C1=C/O < C=CCO/C=C/O
0, 3 ± 1, 31 ± 1, 34 ± 1, 48 ± 1

C/C(CC=O)=C(\C)SO < C=C(C)C(C)(C=O)SO < C=C(CC=O)C(C)SO < C=C1C[C@H](O)[C@@]1(C)SO
0, 12 ± 3, 14 ± 3, 64 ± 3

C[C@H]1C[C@@H](C=O)C[C@]1(C)C=N ≈ C[C@H]1C[C@H](C=O)C[C@@]1(C)C=N < C=C(C=O)CC(C)/C(C)=C\N < C=C(C=O)C[C@H](C)[C@H](C)C=N
0, 0, 52 ± 3, 62 ± 3